[R]C1CO1 with bromide: computed barriers against R (gas phase, no zero-point energy; relative to the pair in contact; lowest routes found)

R = methylthio: CSC1CO1.[Br-] → CSC(Br)C[O-]

| R | barrier (eV) | reaction energy (eV) |
|---|---|---|
| cyano | 0.90 ± 0.02 | +0.84 ± 0.02 |
| phenoxy | 1.08 ± 0.03 | +1.00 ± 0.04 |
| phenyl | 1.08 ± 0.03 | +1.04 ± 0.03 |
| methylthio | 1.10 ± 0.02 | +0.92 ± 0.02 |
| chloro | 1.22 ± 0.02 | +1.04 ± 0.02 |